Computed reactions and their energies (gas phase, electronic energies; products apart; closed-shell steps only; from a machine-learned potential)

**OC1(OOCl)NCON1F**

| product | reaction energy (eV) | kind |
|---|---|---|
| C=NC(O)(N=O)OOCl.F | -0.19 ± 0.03 | loss of hydrogen fluoride |
| OC1(F)NCON1OOCl | -0.54 ± 0.03 |  |
| O=C1NCON1F.OOCl | +0.21 ± 0.03 |  |

---

**C[C@H]1C[C@@]1(Cl)C(N)=O**

| product | reaction energy (eV) | kind |
|---|---|---|
| C=CC/C(Cl)=C(/N)O | +0.82 ± 0.02 |  |
| C[C@H]1C[C@@]1(Cl)C(=N)O | +0.61 ± 0.02 | [1,3] hydrogen shift |
| CC1=C(C(N)=O)C1.Cl | +1.75 ± 0.02 | loss of hydrogen chloride |
| CCCC1(Cl)OC1=N | +1.42 ± 0.02 |  |

---

**CCC1CN/C1=C\O**

| product | reaction energy (eV) | kind |
|---|---|---|
| CC[C@H]1C[C@H](O)C1=N | -0.46 ± 0.02 | [1,3] shift of a group |

---

**C/C=C1/CN1**

| product | reaction energy (eV) | kind |
|---|---|---|
| CC1CC1=N | -0.29 ± 0.02 | [1,3] shift of a group |
| CC=C=NC | -0.57 ± 0.02 |  |
| C/C=C/C=N | -1.25 ± 0.02 |  |

---

**NCC1=C(CBr)OC1**

| product | reaction energy (eV) | kind |
|---|---|---|
| C=C(CN)C(=O)CBr | -1.10 ± 0.02 | ring opening |
| Br.C=C1OC/C1=C\N | +0.41 ± 0.02 | loss of hydrogen bromide |
| [O-]C(CBr)=C1C[NH2+]C1 | +1.03 ± 0.02 | [1,5] shift of a group |
| C=O.NCC#CCBr | +0.97 ± 0.02 | retro-[2+2] cycloaddition |

---

**CCOCC(C)F**

| product | reaction energy (eV) | kind |
|---|---|---|
| C=CCOCC.F | +0.75 ± 0.02 | loss of hydrogen fluoride |
| C=C.CC(F)CO | +0.75 ± 0.02 | loss of ethylene |
| C=C(C)F.CCO | +0.63 ± 0.02 | loss of ethanol |
| CCCC(F)CO | -0.35 ± 0.02 |  |
| CCOC(F)CC | -0.37 ± 0.02 |  |